Lowest calculated barriers found (gas phase, electronic energies; reactants and products apart; closed-shell steps only)

reactant: CCC1=C(C)CNOC1C#N
product: CC/C(C=C=N)=C(\C)CN=O
reaction energy: +34.0 ± 0.8 kcal/mol
barrier: 54.3 ± 0.8 kcal/mol

reactant: CCC1=C(C)CNOC1C#N
product: CC/C(=C(\C)C=N)C(O)C#N
reaction energy: -27.7 ± 0.8 kcal/mol
barrier: 65.4 ± 0.9 kcal/mol

reactant: CCC1=C(C)CNOC1C#N
product: C#N.CCC1=CONC=C1C
reaction energy: +25.4 ± 0.8 kcal/mol
barrier: 65.9 ± 0.8 kcal/mol

reactant: CCC1=C(C)CNOC1C#N
product: CC/C(C=O)=C(\C)CNC#N
reaction energy: -29.1 ± 0.8 kcal/mol
barrier: 68.2 ± 0.8 kcal/mol

reactant: CCC1=C(C)CNOC1C#N
product: CCC1=C(C)CN2N[C]C1O2
reaction energy: +49.9 ± 0.8 kcal/mol
barrier: 72.8 ± 0.8 kcal/mol

reactant: CCC1=C(C)CNOC1C#N
product: C.C=C1CNOC(C#N)C1=C
reaction energy: +24.4 ± 0.8 kcal/mol
barrier: 83.0 ± 2.1 kcal/mol

reactant: C/C(F)=C/S.O/N=C\N1CS1
product: C[C@]1(F)SCN(/C=N\O)[C@H]1S
reaction energy: -51.1 ± 0.8 kcal/mol
barrier: 25.2 ± 2.2 kcal/mol

reactant: C/C(F)=C/S.O/N=C\N1CS1
product: C[C@H](F)[C@@H](S)[C@H](N=O)N1CS1
reaction energy: -5.3 ± 0.8 kcal/mol
barrier: 46.4 ± 0.8 kcal/mol

reactant: C/C(F)=C/S.O/N=C\N1CS1
product: C[C@](F)(CS)[C@H](N=O)N1CS1
reaction energy: -6.7 ± 0.8 kcal/mol
barrier: 48.0 ± 0.8 kcal/mol

reactant: C/C(F)=C/S.O/N=C\N1CS1
product: C=C(F)C(S)N(O)CN1CS1
reaction energy: -2.5 ± 0.8 kcal/mol
barrier: 49.3 ± 0.8 kcal/mol

reactant: C/C(F)=C/S.O/N=C\N1CS1
product: C[C@H](F)[C@@H](S)O/N=C\N1CS1
reaction energy: -15.6 ± 0.8 kcal/mol
barrier: 49.4 ± 0.8 kcal/mol

reactant: O=C(F)C1CCPC1=O
product: O=C=PCC/C=C(\O)F
reaction energy: +28.8 ± 0.7 kcal/mol
barrier: 49.6 ± 0.7 kcal/mol

reactant: O=C(F)C1CCPC1=O
product: F.O=C=C1CCPC1=O
reaction energy: +23.5 ± 0.6 kcal/mol
barrier: 57.5 ± 0.6 kcal/mol

reactant: O=C(F)C1CCPC1=O
product: O=C(F)C1CCP=C1O
reaction energy: +4.2 ± 0.6 kcal/mol
barrier: 58.9 ± 0.7 kcal/mol

reactant: O=C(F)C1CCPC1=O
product: O=C(F)C1=C(O)PCC1
reaction energy: +0.6 ± 0.6 kcal/mol
barrier: 64.6 ± 0.7 kcal/mol

reactant: O=C(F)C1CCPC1=O
product: O=C1PCC/C1=C(/O)F
reaction energy: +6.6 ± 0.7 kcal/mol
barrier: 69.4 ± 0.7 kcal/mol

reactant: O=C(F)C1CCPC1=O
product: O=C=PCCCC(=O)F
reaction energy: +6.5 ± 0.7 kcal/mol
barrier: 70.4 ± 0.7 kcal/mol

reactant: O=C(F)C1CCPC1=O
product: O=CC1CCP(F)C1=O
reaction energy: -4.6 ± 0.6 kcal/mol
barrier: 84.7 ± 0.6 kcal/mol

reactant: O=C(F)C1CCPC1=O
product: C=PC(=O)C(C)C(=O)F
reaction energy: +20.4 ± 0.6 kcal/mol
barrier: 88.5 ± 0.6 kcal/mol

reactant: CNC#CC(=O)F
product: CNC(F)=C=C=O
reaction energy: -4.8 ± 0.5 kcal/mol
barrier: 45.6 ± 0.5 kcal/mol

reactant: CNC#CC(=O)F
product: CN=C=C=C(O)F
reaction energy: +18.2 ± 0.5 kcal/mol
barrier: 51.5 ± 0.5 kcal/mol

reactant: CNC#CC(=O)F
product: CN=C=C=C=O.F
reaction energy: +7.7 ± 0.5 kcal/mol
barrier: 52.3 ± 0.5 kcal/mol

reactant: CNC#CC(=O)F
product: OC(F)=C=C1CN1
reaction energy: +40.1 ± 0.5 kcal/mol
barrier: 78.5 ± 0.5 kcal/mol

reactant: CO/C(CF)=C(/P)CCl
product: C=C(OC)C(=P)CCl.F
reaction energy: +6.0 ± 0.6 kcal/mol
barrier: 56.1 ± 0.7 kcal/mol

reactant: CO/C(CF)=C(/P)CCl
product: COC(CF)C(=P)CCl
reaction energy: +1.9 ± 0.6 kcal/mol
barrier: 58.0 ± 0.6 kcal/mol

reactant: CO/C(CF)=C(/P)CCl
product: C=C(OC)C(F)(P)CCl
reaction energy: -1.9 ± 0.6 kcal/mol
barrier: 66.2 ± 0.6 kcal/mol

reactant: CO/C(CF)=C(/P)CCl
product: CC(P)(CCl)C(=O)CF
reaction energy: -18.7 ± 0.6 kcal/mol
barrier: 73.9 ± 0.6 kcal/mol

reactant: CO/C(CF)=C(/P)CCl
product: C=C(OC)/C(P)=C\Cl.F
reaction energy: +8.3 ± 0.6 kcal/mol
barrier: 75.7 ± 0.6 kcal/mol

reactant: CC(C(N)N)N(C)N
product: CC(C=N)N(C)N.N
reaction energy: +13.7 ± 0.6 kcal/mol
barrier: 56.3 ± 0.6 kcal/mol

reactant: CC(C(N)N)N(C)N
product: C=CC(N)N.CNN
reaction energy: +23.9 ± 0.6 kcal/mol
barrier: 76.1 ± 0.6 kcal/mol

reactant: CC(C(N)N)N(C)N
product: CCN(C)N.N=CN
reaction energy: +10.8 ± 0.6 kcal/mol
barrier: 80.5 ± 2.1 kcal/mol